Computed reactions, easiest found (gas phase, no zero-point energy; reactants and products apart; closed-shell steps only)

Start: C[C@H]1C[C@@H](O)/C1=N\N

| product | reaction energy (kcal/mol) | barrier (kcal/mol) |
|---|---|---|
| CC1CC=C1N=N.O | +20 ± 1 | 51 ± 1 |
| CC(C)/C(C=O)=N/N | -16 ± 1 | 77 ± 1 |
| CC(/C=N/N)CC=O | -12 ± 1 | 80 ± 1 |
| CC1=C(NN)C(O)C1 | +9 ± 1 | 89 ± 1 |

Start: C=C(Br)[C@H](CC)[C@H](O)C[SiH3]

| product | reaction energy (kcal/mol) | barrier (kcal/mol) |
|---|---|---|
| CC/C=C(/C)Br.O/C=C\[SiH3] | +17 ± 1 | 53 ± 1 |
| Br.C=C=C(CC)C(O)C[SiH3] | +31 ± 1 | 61 ± 1 |
| Br.C#C[C@H](CC)[C@H](O)C[SiH3] | +31 ± 1 | 67 ± 1 |
| C=C(Br)/C(=C/C[SiH3])CC.O | +10 ± 1 | 71 ± 1 |
| CC[C@H]1[C@@H](Br)CO[C@@H]1C[SiH3] | -10 ± 1 | 79 ± 1 |
| C=C(Br)C(C=O)CC.C[SiH3] | +13 ± 1 | 90 ± 1 |

Start: CC1(O)CC=CC1=O

| product | reaction energy (kcal/mol) | barrier (kcal/mol) |
|---|---|---|
| C=CCC(=O)C(C)=O | +14 ± 1 | 65 ± 1 |
| C=C1CC=CC1=O.O | +15 ± 1 | 72 ± 1 |
| C=CCC(C)=O.[C-]#[O+] | +16 ± 1 | 73 ± 1 |
| CC(=O)CCC=C=O | +13 ± 1 | 83 ± 2 |
| CC1(O)CC=C=C1O | +66 ± 1 | 83 ± 1 |
| C[C@]12C[C@H](CC1=O)O2 | +23 ± 1 | 85 ± 1 |
| C/C=C\C(=O)C(C)=O | +11 ± 1 | 90 ± 1 |

Start: C[C@H]1C[C@@H](O)N=C1C#CF

| product | reaction energy (kcal/mol) | barrier (kcal/mol) |
|---|---|---|
| CC(CC=O)C(=N)C#CF | +10 ± 1 | 50 ± 1 |
| CC1C=CN=C1C#CF.O | +14 ± 1 | 70 ± 1 |
| CC1CC(O)=NC1=C=CF | -26 ± 1 | 74 ± 1 |
| CC(C)/C(C#CF)=N\C=O | +8 ± 1 | 84 ± 1 |

Start: C#C/C=C/C=C.CCC#CPO

| product | reaction energy (kcal/mol) | barrier (kcal/mol) |
|---|---|---|
| C#CC(CC=C)P(O)C#CCC | -26 ± 1 | 35 ± 1 |

Start: C=C(Cl)S/N=C(/C)Cl

| product | reaction energy (kcal/mol) | barrier (kcal/mol) |
|---|---|---|
| C=C=NSC(=C)Cl.Cl | +34 ± 1 | 48 ± 1 |
| C=C(Cl)N1SC1(C)Cl | +18 ± 1 | 61 ± 1 |
| C#CS/N=C(/C)Cl.Cl | +33 ± 1 | 65 ± 1 |
| C=C(Cl)NSC(=C)Cl | +11 ± 1 | 71 ± 1 |

Start: C=C/C(Br)=C\C=O

| product | reaction energy (kcal/mol) | barrier (kcal/mol) |
|---|---|---|
| BrC1=CCOC=C1 | -2 ± 1 | 20 ± 1 |
| C/C=C(/Br)C=C=O | -1 ± 1 | 33 ± 1 |
| C=C=C(Br)/C=C\O | +20 ± 1 | 38 ± 1 |
| O=CC1CC=C1Br | +10 ± 1 | 43 ± 1 |
| O/C=C\C1(Br)C=C1 | +38 ± 1 | 67 ± 1 |
| C=CC(Br)=C=CO | +23 ± 1 | 70 ± 1 |

Start: CC(=O)C1=NC(F)=C2CC1C2

| product | reaction energy (kcal/mol) | barrier (kcal/mol) |
|---|---|---|
| C=C1CC=C(C(C)=O)N=C1F | -70 ± 2 | 2 ± 2 |
| CC(=O)[C@H]1N=C(F)C2=C[C@H]1C2 | -3 ± 2 | 49 ± 2 |

Start: BN[C@H]1C[C@H]1C.N/N=N\C(O)F

| product | reaction energy (kcal/mol) | barrier (kcal/mol) |
|---|---|---|
| C[C@@H]1C[C@@H]1NBN(NN)[C@@H](O)F | -32 ± 1 | 42 ± 1 |

Start: CNCC(=S)N=O

| product | reaction energy (kcal/mol) | barrier (kcal/mol) |
|---|---|---|
| C=NC.ON=C=S | +2 ± 2 | 15 ± 2 |
| CNCC1=NOS1 | -5 ± 2 | 26 ± 2 |
| SC1=NOCNC1 | -31 ± 2 | 32 ± 2 |
| CN/C=C(/[S-])[NH+]=O | -1 ± 2 | 39 ± 2 |
| CN/C=C1/SN1O | +9 ± 2 | 46 ± 2 |

Start: CN1NC1F.O=C1ONC1O

| product | reaction energy (kcal/mol) | barrier (kcal/mol) |
|---|---|---|
| CN1[C@H](F)N1C(=O)[C@H](O)NO | -17 ± 1 | 40 ± 1 |

Start: CC1(F)CC=C1NS

| product | reaction energy (kcal/mol) | barrier (kcal/mol) |
|---|---|---|
| C=C/C(NS)=C(\C)F | -3 ± 1 | 37 ± 1 |
| C=C1CC=C1NS.F | +17 ± 1 | 59 ± 1 |
| CC1(F)CC/C1=N/S | -6 ± 1 | 75 ± 1 |